Calculated reactions and barriers (electronic energies, gas phase; relative to separate molecules; from a machine-learned potential, ±0.8 kcal/mol)

NO[C@@H]1O[C@H]1[SH:3].O=[C:1]=NC(F)=[O:2] → NO[C@@H]1O[C@H]1[S:3][C:1](=O)/N=C(/F)[OH:2] (addition): broken S3-H4; formed C1-S3, O2-H4; Ea = 19.5 kcal/mol, energy change -9.0 kcal/mol

NO[C@@H]1O[C@H]1[SH:3].O=[C:1]=NC(F)=[O:2] → NO[C@@H]1O[C@H]1[S:3][O:2]/C(F)=N\[CH:1]=O (addition): broken S3-H4; formed C1-H4, O2-S3; Ea = 69.3 kcal/mol, energy change +28.8 kcal/mol